Easiest reactions found, calculated (gas phase, electronic energies; ±0.6 kcal/mol)

reaction, barrier, reaction energy (kcal/mol)
CO[C@H]1CN[C@@H](S)C1 -> CO[C@H]1C[NH2+][C@@H]([S-])C1 | 29 | 17
CO[C@H]1CN[C@@H](S)C1 -> CO[C@@H]1[CH-][C@H](S)[NH2+]C1 | 72 | 61
CO[C@H]1CN[C@@H](S)C1 -> COC(C)CNC=S | 78 | -6